Calculated reaction path (gas phase, no zero-point energy; ±1.2 kcal/mol)

O=NCC(S)S → [O-][NH+]1CC(S)S1

Reactant (Å):
O -1.595 -2.188 -0.665
N -1.213 -1.070 -0.893
C 0.195 -0.830 -0.478
C 0.294 0.574 0.092
S 2.037 0.876 0.469
S -0.677 0.770 1.616
H 0.778 -0.900 -1.400
H 0.512 -1.593 0.232
H -0.051 1.294 -0.646
H 1.868 2.132 0.900
H -1.879 0.695 1.025

Transition state (Å), 27.7 kcal/mol above it:
O -1.399 -2.199 -0.005
N -1.247 -1.013 -0.221
C 0.050 -0.507 -0.733
C 0.410 0.747 0.064
S 2.034 0.448 0.828
S -0.915 1.016 1.288
H -0.100 -0.323 -1.797
H 0.775 -1.308 -0.604
H 0.486 1.617 -0.581
H 1.960 1.470 1.686
H -1.786 -0.187 0.329

Product (Å), at 16.3 kcal/mol:
O -1.838 -1.912 -0.071
N -1.346 -0.759 -0.117
C 0.073 -0.596 -0.528
C 0.473 0.640 0.259
S 2.228 0.582 0.683
S -0.730 0.416 1.605
H 0.162 -0.545 -1.614
H 0.574 -1.482 -0.148
H 0.283 1.558 -0.289
H 2.359 1.888 0.941
H -1.971 -0.030 -0.467

Changing bonds at start, saddle and product (Å; atoms numbered as listed): S6–H11 1.34, 1.77, 2.46; N2–S6 3.16, 2.55, 2.17; N2–H11 2.69, 1.13, 1.02